Calculated reactions, lowest barriers found (gas phase, no zero-point energy; reactants and products apart; closed-shell steps only)

Reactions of FC#CC(=S)N1OS1.FC1CON1
* FC(=C=C(S)N1OS1)[C@@H]1ON[C@H]1F, Ea = 2.30 ± 0.04 eV, energy change -1.61 ± 0.04 eV

---

Reactions of C/C=C/C1C=C1.CNC(=O)P
* C/C=C/[C@@H]1C[C@H]1OC(=P)NC, Ea = 1.06 ± 0.03 eV, energy change -1.10 ± 0.03 eV
* C/C=C/C1=C[C@@H]1O[C@H](P)NC, Ea = 2.10 ± 0.03 eV, energy change 0.23 ± 0.03 eV
* CN[C@@](O)(P)[C@@H](C)C=C1C=C1, Ea = 2.32 ± 0.03 eV, energy change 0.40 ± 0.03 eV

---

Reactions of C=C1CCC/C(=C/S)C1=C
* C=C1CCCC(C=S)=C1C, Ea = 0.95 ± 0.03 eV, energy change -0.36 ± 0.03 eV
* C=C1[C@]2(C)CCC[C@]12C=S, Ea = 1.49 ± 0.03 eV, energy change 0.67 ± 0.03 eV
* C=C1CCCC(C=S)C1=C, Ea = 2.85 ± 0.03 eV, energy change 0.10 ± 0.03 eV

---

Reactions of C=CC1(C(N)=O)NCCO1
* C=CC1(C(=N)O)NCCO1, Ea = 2.17 ± 0.03 eV, energy change 0.60 ± 0.03 eV
* C=C/C(=[NH+]\CC[O-])C(N)=O, Ea = 2.48 ± 0.03 eV, energy change 2.46 ± 0.03 eV
* C/C=C1/NCCO1.N=C=O, Ea = 2.64 ± 0.03 eV, energy change 0.51 ± 0.03 eV
* C=C/C(=N/CCO)C(N)=O, Ea = 2.79 ± 0.03 eV, energy change 0.32 ± 0.03 eV
* C=C=C(NCCO)C(N)=O, Ea = 3.66 ± 0.03 eV, energy change 0.85 ± 0.03 eV
* O=C1NCCC12NCCO2, Ea = 3.76 ± 0.09 eV, energy change -0.52 ± 0.03 eV

---

Reactions of CO/N=C/CN(C)CO
* C=O.CNC/C=N/OC, Ea = 1.79 ± 0.03 eV, energy change 0.90 ± 0.03 eV
* CONC1CN(C)CO1, Ea = 2.42 ± 0.03 eV, energy change 0.07 ± 0.03 eV
* C=CNOC.C=NCO, Ea = 2.78 ± 0.03 eV, energy change 1.38 ± 0.03 eV
* CON/C=C/N(C)CO, Ea = 3.01 ± 0.03 eV, energy change 0.48 ± 0.03 eV

---

Reactions of CCO[C@@H](C)[C@H](C)ON
* CCO[C@@H](C)[C@H](C)[NH2+][O-], Ea = 2.75 ± 0.09 eV, energy change 0.49 ± 0.03 eV

---

Reactions of CC(=O)N1CN1C
* C=NC/N=C(/C)O, Ea = 1.36 ± 0.02 eV, energy change -1.19 ± 0.02 eV
* C=[N+](C)/N=C(/C)[O-], Ea = 1.86 ± 0.02 eV, energy change -0.26 ± 0.02 eV
* CC1=NCN(C)O1, Ea = 1.91 ± 0.09 eV, energy change -0.17 ± 0.02 eV
* C=NCNC(C)=O, Ea = 2.20 ± 0.02 eV, energy change -1.66 ± 0.02 eV

---

Reactions of CNC(C)CSC
* C=CCSC.CN, Ea = 3.15 ± 0.02 eV, energy change 0.91 ± 0.02 eV
* C.CNC1(C)CS1, Ea = 3.43 ± 0.02 eV, energy change 0.51 ± 0.02 eV
* C.C/N=C/CSC, Ea = 3.73 ± 0.09 eV, energy change 0.58 ± 0.02 eV
* C/C=N/C.CSC, Ea = 4.45 ± 0.02 eV, energy change 0.73 ± 0.02 eV